Computed reactions and their energies (gas phase, no zero-point energy; reactants and products apart; closed-shell steps only)

N#CS

| product | reaction energy (kcal/mol) | kind |
|---|---|---|
| N=C=S | -8 ± 1 |  |

* * *

CC1NC(=O)O1

| product | reaction energy (kcal/mol) | kind |
|---|---|---|
| CC=N.O=C=O | -10 ± 1 | retro-[2+2] cycloaddition |
| CC=O.N=C=O | 8 ± 1 | retro-[2+2] cycloaddition |

* * *

C=CC#CCCCCl

| product | reaction energy (kcal/mol) | kind |
|---|---|---|
| C=C=CC=C.C=CCl | 27 ± 1 |  |
| CC=C=C=CCCCl | 9 ± 1 | [1,5] hydrogen shift |
| ClC1CCC#CCC1 | 11 ± 1 |  |
| ClC1CC=C=CCC1 | -2 ± 1 |  |

* * *

CC1(F)CCCP1

| product | reaction energy (kcal/mol) | kind |
|---|---|---|
| CC1=PCCC1.F | 9 ± 1 | loss of hydrogen fluoride |
| CC1=CCCP1.F | 11 ± 1 | loss of hydrogen fluoride |
| CC(=P)CCCF | 20 ± 1 |  |
| C=C(C)PCCF | 20 ± 1 |  |
| FC1CCCPC1 | -4 ± 1 |  |

* * *

CCCC(C)(C)SCC

| product | reaction energy (kcal/mol) | kind |
|---|---|---|
| C=C(C)CCC.CCS | 22 ± 1 |  |
| C=C.CCCC(C)(C)S | 25 ± 1 | loss of ethylene |
| C.CC/C=C(\C)SCC | 19 ± 1 | loss of methane |

* * *

OCPC(F)F.SN1C=NCO1

| product | reaction energy (kcal/mol) | kind |
|---|---|---|
| FC(F)PCOC1NCON1S | -10 ± 1 | addition |

* * *

CC1N=CCS1.P/C=C(\Cl)CS

| product | reaction energy (kcal/mol) | kind |
|---|---|---|
| C[C@H]1N[C@H](SC/C(Cl)=C/P)CS1 | -14 ± 1 | addition |
| C[C@H]1N[C@H]([C@@H](P)/C(Cl)=C\S)CS1 | -13 ± 1 | addition |
| CC1=N[C@H]([C@@](Cl)(CP)CS)CS1 | -32 ± 1 | addition |
| CC1=N[C@H]([C@H](P)[C@@H](Cl)CS)CS1 | -28 ± 1 | addition |
| CC1=N[C@H]([C@@H](P)[C@H](Cl)CS)CS1 | -29 ± 1 | addition |
| C[C@H]1SCCN1[C@@](Cl)(C=P)CS | -10 ± 1 | addition |
| C[C@H]1SC=CN1[C@](Cl)(CP)CS | -15 ± 1 | addition |

* * *

CC(C)C(=O)C(C)(C)S

| product | reaction energy (kcal/mol) | kind |
|---|---|---|
| C=C(C)C(=O)C(C)C.S | 20 ± 1 | loss of hydrogen sulfide |
| CC(C)=C(O)C(C)(C)S | 15 ± 1 | [1,3] hydrogen shift |
| CC(C)=S.CC(C)C=O | 25 ± 1 |  |
| C[C@H]1C[C@]1(O)C(C)(C)S | 20 ± 1 |  |
| C=C(C)S.CC(C)C=O | 29 ± 1 |  |
| C=CC.CC(C)(S)C=O | 30 ± 1 | loss of propene |

* * *

C/C=C(/O)OCC

| product | reaction energy (kcal/mol) | kind |
|---|---|---|
| CC=C=O.CCO | 13 ± 1 | loss of ethanol |

* * *

C/C(P)=C/C(C)(Cl)CCl

| product | reaction energy (kcal/mol) | kind |
|---|---|---|
| CC(=P)/C=C(\C)CCl.Cl | 13 ± 1 | loss of hydrogen chloride |
| C[C@H]1P[C@@H]1[C@@](C)(Cl)CCl | -7 ± 1 |  |
| CC(=P)CC(C)(Cl)CCl | -2 ± 1 |  |
| C=C(P)/C=C(/C)CCl.Cl | 16 ± 1 | loss of hydrogen chloride |
| C.CC(=P)/C=C(\Cl)CCl | 17 ± 1 | loss of methane |
| C.CC(Cl)(C=C=P)CCl | 25 ± 1 | loss of methane |

* * *

CP(C)Cl.[SiH2-]C1C=[O+]1

| product | reaction energy (kcal/mol) | kind |
|---|---|---|
| CP1(C)(Cl)OC=C[SiH2]1 | -114 ± 2 |  |

* * *

CN[C@]1(S)[C@H]2C(=O)[C@H]21

| product | reaction energy (kcal/mol) | kind |
|---|---|---|
| CN/C(S)=C/C=C=O | -31 ± 1 |  |